Easiest reactions found, calculated (gas phase, electronic energies; reactants and products apart; closed-shell steps only)

CC#CN1C(=O)[C@@H](C)[C@@H]1C

| product | barrier (eV) | reaction energy (eV) |
|---|---|---|
| C=CC(C)C(=O)N=C=CC | 1.96 ± 0.03 | -0.02 ± 0.03 |
| C/C=C/C.CC#CN=C=O | 2.15 ± 0.03 | 0.77 ± 0.03 |
| CC=C=NC(C)C(C)=C=O | 3.19 ± 0.03 | 0.32 ± 0.03 |
| CC#CNC(C)C(C)=C=O | 3.50 ± 0.03 | 0.83 ± 0.03 |

CBC(C)CC.O=c1o[nH]nc1Cl

| product | barrier (eV) | reaction energy (eV) |
|---|---|---|
| CCC(C)B(C)n1nc(Cl)c(=O)o1.[H][H] | 0.88 ± 0.04 | -1.19 ± 0.04 |

C=C/C=N/c1ccccc1

| product | barrier (eV) | reaction energy (eV) |
|---|---|---|
| C1=CC2=NC=CCC2C=C1 | 2.67 ± 0.09 | 0.31 ± 0.03 |

C[C@@]1(CO)C[C@@]1(C)S

| product | barrier (eV) | reaction energy (eV) |
|---|---|---|
| CC(=S)C(C)(C)CO | 2.52 ± 0.02 | -0.54 ± 0.02 |
| C=C(S)CC(C)CO | 3.04 ± 0.09 | -0.27 ± 0.02 |

CC(=O)CN(C)C(C)(C)C

| product | barrier (eV) | reaction energy (eV) |
|---|---|---|
| [CH]N(CC(C)O)C(C)(C)C | 2.89 ± 0.03 | 1.63 ± 0.03 |
| C=C(O)CN(C)C(C)(C)C | 3.04 ± 0.03 | 0.40 ± 0.03 |

C=C(C)C(C)SC=C=O

| product | barrier (eV) | reaction energy (eV) |
|---|---|---|
| C/C=C(\C)CC(=O)C=S | 1.32 ± 0.03 | -0.09 ± 0.03 |
| C=C1C[C@@H](C=O)S[C@H]1C | 2.15 ± 0.03 | -0.69 ± 0.03 |
| C=CC(=C)C.O=CC=S | 2.51 ± 0.03 | 1.08 ± 0.03 |
| C=C(C)C1CC(=O)CS1 | 2.93 ± 0.03 | -0.94 ± 0.03 |

N=C/C=C/C1CO1

| product | barrier (eV) | reaction energy (eV) |
|---|---|---|
| C=[O+][CH-]/C=C/C=N | 2.32 ± 0.09 | 1.50 ± 0.02 |
| N=C=C/C=C/CO | 3.90 ± 0.02 | -0.20 ± 0.02 |

C=C(C)/N=C/C=C\SC

| product | barrier (eV) | reaction energy (eV) |
|---|---|---|
| CSC=C=CN=C(C)C | 3.28 ± 0.03 | 0.73 ± 0.03 |